Calculated relative energies of isomers, kcal/mol (gas phase, electronic energies; best shapes found; from a machine-learned potential, ±0.6 kcal/mol)

isomer,energy
C[C@@](O)(F)[C@H](O)OC=O,0.0
C[C@@]1(F)O[C@H](O)O[C@@H]1O,3.5
CC(F)(OC=O)C(O)O,4.5

isomer,energy
CC/C(N)=C(/F)C(C)=O,0.0
C=C(N)C(C)(F)C(C)=O,1.8
C=C(OC)/C(F)=C(/C)N,25.1
CO/C(C)=C(/F)C(C)=N,25.8
C=C(N)/C(F)=C(/C)OC,29.4
COC1(C)CC(N)=C1F,35.5

isomer,energy
CC1=CCC(/C=N/S)CO1,0.0
C/C=C(/C)N(S)/C=C\C=O,13.2
C=CC1(C)OCC=CN1S,14.6
C=C=C(C)OCC/C=N/S,36.4

isomer,energy
C/C=C(\C)C(C)(F)CCC,0.0
C=C(F)C(C)(CC)CCC,6.0
CC[C@@H]1[C@](C)(F)[C@@]1(C)CC,10.0

isomer,energy
CCC(S)(C=O)NC,0.0
CC[C@@]1(NC)S[C@@H]1O,3.1
CC[C@@]1(NC)O[C@@H]1S,16.6
CC[C@@]1(S)[C@@H](O)N1C,18.0

isomer,energy
C=C(CO)/C(O)=C\C=N,0.0
C=C(CO)C(O)=C=CN,17.4
CC1(C(O)=C=CN)CO1,26.5
CC1(CO)C(O)=C1C=N,33.8
C=C(CO)C([O-])=C=C[NH3+],46.9

isomer,energy
CC1C/C(=N/O)C1(C)C,0.0
C/C=C/C(NO)=C(C)C,9.2
C/C=C\C(NO)=C(C)C,9.9
CC1C/C(=[NH+]\[O-])C1(C)C,13.0
CC1C=C(NO)C1(C)C,15.5

isomer,energy
O=C1CCC=C1CBr,0.0
C=C1C(=O)CCC1Br,4.4
BrC12CCC=C1CO2,43.4
BrC1CCC2=C1CO2,49.0

isomer,energy
CC[C@@H]1C[C@@](C)(O)NCO1,0.0
CCC(CC(C)=O)OCN,9.3
C=N[C@](C)(O)C[C@H](O)CC,13.6

isomer,energy
C[C@@H]1CC[C@H](C(N)=O)C1,0.0
C[C@@H]1CC[C@H](C(=N)O)C1,11.4
N[C@@]1(O)C[C@@H]2CC[C@H]1C2,13.7